Substituent effects on [R]C=O with pyridine (addition), computed (electronic energies, gas phase; relative to separate molecules; lowest routes found; machine-learned potential, ±3 kJ/mol)

R = trimethylsilyl: C[Si](C)(C)C=O.c1ccncc1 → C[Si](C)(C)C(=O)C1C=CCC=N1

| R | barrier (kJ/mol) | reaction energy (kJ/mol) |
|---|---|---|
| methyl | 221 | 18 |
| trimethylsilyl | 200 | 5 |
| mercapto | 212 | 14 |
| fluoro | 225 | 25 |
| cyclopropyl | 218 | 18 |
| ethyl | 223 | 18 |